Calculated start, saddle point and product (gas phase, no zero-point energy; ±0.7 kcal/mol)

CCC1CC=NC(=C=O)C1 → CCC1C=CN=C(C=O)C1 ([1,5] hydrogen shift)

Start (Å)
C 0.98 -2.46 0.81
C -0.08 -1.39 1.00
C 0.18 -0.11 0.21
C 0.17 -0.34 -1.30
C 0.18 0.95 -2.08
N -0.15 2.10 -1.63
C -0.61 2.17 -0.31
C -0.83 3.39 0.18
O -1.03 4.43 0.64
C -0.87 0.95 0.53
H 0.77 -3.33 1.43
H 1.03 -2.80 -0.23
H 1.97 -2.09 1.08
H -1.06 -1.78 0.71
H -0.15 -1.13 2.06
H 1.16 0.29 0.49
H 1.04 -0.94 -1.61
H -0.71 -0.92 -1.58
H 0.52 0.91 -3.11
H -1.86 0.54 0.30
H -0.86 1.19 1.59

Saddle point (Å), 64.7 kcal/mol above the start
C 0.45 -2.64 0.51
C -0.49 -1.45 0.70
C 0.17 -0.09 0.44
C 0.58 0.08 -1.00
C -0.37 0.64 -1.88
N -0.98 1.78 -1.55
C -0.76 2.13 -0.24
C 0.53 2.78 -0.25
O 1.15 3.78 -0.16
C -0.84 1.03 0.78
H -0.05 -3.57 0.77
H 0.78 -2.72 -0.52
H 1.33 -2.54 1.14
H -1.35 -1.55 0.04
H -0.87 -1.45 1.72
H 1.06 -0.02 1.09
H 1.09 1.61 -0.58
H 1.35 -0.56 -1.40
H -0.45 0.34 -2.92
H -1.85 0.63 0.70
H -0.70 1.41 1.79

Product (Å), 1.1 kcal/mol from the start
C 0.49 -2.86 0.55
C -0.28 -1.58 0.87
C 0.20 -0.38 0.07
C -0.13 -0.48 -1.39
C -0.27 0.63 -2.13
N -0.02 1.92 -1.62
C -0.08 2.05 -0.35
C 0.18 3.41 0.24
O 0.54 4.37 -0.38
C -0.41 0.92 0.58
H 0.11 -3.70 1.14
H 0.40 -3.13 -0.50
H 1.55 -2.74 0.78
H -1.34 -1.73 0.69
H -0.17 -1.35 1.94
H 1.29 -0.31 0.17
H 0.02 3.47 1.33
H -0.22 -1.45 -1.86
H -0.50 0.60 -3.18
H -1.51 0.81 0.61
H -0.09 1.14 1.60

Changing bonds at start, saddle and product (Å; atoms numbered as listed): C4–H17 1.09, 1.66, 4.80; C8–H17 5.04, 1.34, 1.11